Computed reactions and their energies (gas phase, no zero-point energy; relative to separate molecules; ±3 kJ/mol)

reaction, reaction energy (kJ/mol)
CN(C)C1C=CCC1.P -> CN(C)[C@H]1CCC[C@H]1P | -98
CN(C)C1C=CCC1.P -> CN(C)[C@H]1CC[C@@H](P)C1 | -97
CN(C)C1C=CCC1.P -> CN(C)[C@H]1CC[C@H](P)C1 | -99